Addition, calculated barrier and reaction energy (gas phase, electronic energies; relative to separate molecules; closed-shell steps only; machine-learned potential)

(barrier, reaction energy; eV)
- C=COC.N=CO → COCCNC=O: 1.83 ± 0.02, -1.19 ± 0.02
- C#N.N#CC=N → [C-]#[N+]C(=N)C=N: 2.87 ± 0.02, 0.27 ± 0.02
- C=CC(=C)OC.N=CCN → C=C[C@@](C)(OC)[C@@H](N)C=N: 1.73 ± 0.09, -0.83 ± 0.03
- C=P.CC(=O)CC=N → C=POC(C)CC=N: 1.78 ± 0.02, -1.09 ± 0.02
- N=CBr.c1cc[nH]c1 → N=C(Br)C1C=CCN1: 2.13 ± 0.03, -0.05 ± 0.03
- C1=C2COC2N1.CN[C@@H]1O[C@@H]1O → CN([C@@H]1O[C@@H]1O)[C@H]1N[C@H]2OC[C@H]21: 2.28 ± 0.04, -2.29 ± 0.04
- N=CO.c1ccncc1 → O=CNC1CC=CC=N1: 2.42 ± 0.03, -0.05 ± 0.03
- C#N.N=CCO → N=CCOC=N: 2.40 ± 0.02, -0.38 ± 0.02
- C#N.C=N → N=CC=N: 4.03 ± 0.02, -0.55 ± 0.01
- C=N.[N-]=[N+]=N → C=[NH+]/N=N/[NH-]: 2.03 ± 0.02, 0.89 ± 0.02
- C#N.N=Cc1ccc(N)cc1 → C=NC1C=C(C=N)C=CC1=N: 2.51 ± 0.04, 1.20 ± 0.03
- BO.CC(=O)C=N → C/C(=C/N)OBO: 0.90 ± 0.02, -2.21 ± 0.02
- CC/C(Cl)=C\Cl.SC[Si]1(Cl)CO1 → CC[C@@](Cl)(CCl)SC[Si@]1(Cl)CO1: 2.11 ± 0.09, -0.98 ± 0.04
- N#Cc1ccc(C=N)cc1.c1ccoc1 → N#CC1=CC(c2ccco2)C(C=N)=CC1: 2.43 ± 0.05, 0.27 ± 0.05
- CNC.N=CCF → CN(C)C(N)CF: 1.38 ± 0.02, -0.81 ± 0.02